Calculated start, saddle point and product (gas phase, no zero-point energy; from a machine-learned potential, ±0.7 kcal/mol)

CC#CC[C@@H]1C[C@H]1O → CC#C/C=C/CCO

Start (Å)
C -0.4 -2.5 -2.7
C 0.0 -1.8 -1.5
C 0.4 -1.3 -0.5
C 0.8 -0.6 0.7
C 0.5 0.9 0.6
C 0.4 1.7 1.9
C -0.8 1.4 1.0
O -1.3 2.5 0.3
H -1.5 -2.6 -2.8
H -0.0 -2.0 -3.6
H -0.0 -3.5 -2.7
H 1.9 -0.7 0.8
H 0.4 -1.0 1.6
H 1.0 1.5 -0.2
H 0.5 1.2 2.8
H 0.8 2.7 1.9
H -1.5 0.7 1.4
H -1.8 3.0 0.9

Saddle point (Å), 63.4 kcal/mol above the start
C 0.2 -3.1 -2.5
C 0.3 -2.1 -1.5
C 0.5 -1.2 -0.6
C 0.6 -0.2 0.4
C 0.8 1.2 0.1
C 0.3 2.0 1.2
C -1.1 1.4 1.3
O -2.0 2.2 2.1
H -0.9 -3.2 -2.7
H 0.7 -2.7 -3.4
H 0.6 -4.0 -2.2
H 1.2 -0.5 1.3
H -0.5 -0.1 1.1
H 0.6 1.5 -0.9
H 0.9 1.7 2.1
H 0.3 3.0 1.1
H -1.6 1.2 0.4
H -1.6 2.5 2.9

Product (Å), -9.3 kcal/mol from the start
C 1.3 -3.1 -2.8
C 1.1 -2.2 -1.7
C 0.9 -1.3 -0.9
C 0.7 -0.4 0.2
C -0.0 0.7 0.1
C -0.3 1.7 1.2
C -1.7 1.7 1.6
O -2.0 2.8 2.5
H 0.4 -3.5 -3.2
H 1.9 -2.7 -3.6
H 1.9 -4.0 -2.4
H 1.2 -0.6 1.1
H -2.0 0.8 1.9
H -0.5 0.9 -0.9
H 0.3 1.4 2.0
H 0.0 2.7 0.9
H -2.3 2.0 0.7
H -1.5 2.5 3.3

Changing bonds at start, saddle and product (Å; atoms numbered as listed): C4-H13 1.09, 1.26, 3.45; C5-C7 1.48, 2.30, 2.49; C7-H13 2.71, 1.67, 1.09


CC#C[C@@]1(C)N[C@@H](O)CO1 → CC#CC(C)(N)OCC=O

Start (Å)
C -1.9 1.9 -2.1
C -1.0 1.3 -1.1
C -0.3 0.8 -0.3
C 0.6 0.3 0.8
C 1.1 1.3 1.7
N -0.1 -0.8 1.4
C 0.0 -2.0 0.5
O -1.1 -2.3 -0.2
C 1.2 -1.6 -0.4
O 1.7 -0.3 0.1
H -2.7 1.2 -2.4
H -1.4 2.1 -3.0
H -2.3 2.8 -1.7
H 1.8 0.8 2.4
H 0.2 1.7 2.3
H 1.6 2.1 1.2
H 0.3 -1.0 2.3
H 0.3 -2.9 1.1
H -1.5 -1.5 -0.5
H 0.8 -1.4 -1.4
H 2.0 -2.3 -0.4

Saddle point (Å), 42.8 kcal/mol above the start
C -1.7 2.1 -2.3
C -1.0 1.4 -1.2
C -0.3 0.9 -0.4
C 0.5 0.2 0.7
C 0.9 1.2 1.7
N -0.3 -0.9 1.2
C 0.1 -2.2 0.5
O -1.1 -2.5 -0.0
C 1.2 -1.6 -0.5
O 1.6 -0.4 0.1
H -2.6 1.4 -2.6
H -1.1 2.3 -3.1
H -2.2 3.0 -1.9
H 1.5 0.7 2.5
H 0.1 1.7 2.2
H 1.6 2.0 1.3
H -0.2 -1.0 2.2
H 0.6 -2.9 1.2
H -1.3 -1.3 0.7
H 0.7 -1.4 -1.4
H 2.0 -2.2 -0.6

Product (Å), 7.8 kcal/mol from the start
C -1.5 2.2 -2.3
C -0.9 1.5 -1.2
C -0.3 0.9 -0.3
C 0.3 0.2 0.8
C 1.1 1.1 1.7
N -0.7 -0.6 1.5
C 0.3 -2.9 0.2
O -0.4 -3.7 -0.4
C 0.9 -1.7 -0.6
O 1.3 -0.7 0.3
H -2.4 1.7 -2.7
H -0.8 2.4 -3.1
H -1.9 3.2 -1.9
H 1.5 0.6 2.5
H 0.4 1.8 2.1
H 1.8 1.7 1.1
H -0.4 -0.8 2.4
H 0.7 -3.0 1.2
H -1.6 -0.2 1.4
H 0.1 -1.3 -1.3
H 1.7 -2.0 -1.2

Bond lengths, start to saddle to product (Å; atoms in order): N6-C7 1.46, 1.55, 2.80; O8-H19 0.96, 1.41, 4.13; N6-H19 2.45, 1.20, 1.01


CS/C(O)=C/C(=O)CC(F)(F)F → CSC(=O)/C=C(\O)CC(F)(F)F ([1,5] hydrogen shift)

Start (Å)
C 1.3 0.4 -2.1
C 0.2 -0.1 -1.2
O -0.6 -1.0 -1.6
C 0.1 0.6 0.1
C -0.9 0.2 0.9
O -1.8 -0.7 0.6
C 2.7 -0.2 -1.8
F 2.6 -1.6 -1.6
F 3.6 0.0 -2.7
F 3.1 0.3 -0.6
S -1.1 0.9 2.5
C -2.5 0.0 3.1
H 1.1 -0.0 -3.1
H 1.4 1.4 -2.2
H 0.8 1.3 0.4
H -1.5 -1.0 -0.3
H -2.2 -1.0 3.2
H -3.4 0.2 2.5
H -2.6 0.5 4.1

Saddle point (Å), 0.7 kcal/mol above the start
C 1.3 0.3 -2.1
C 0.2 -0.0 -1.1
O -0.6 -0.9 -1.5
C 0.1 0.6 0.1
C -0.9 0.2 0.9
O -1.7 -0.7 0.6
C 2.6 -0.3 -1.8
F 2.6 -1.6 -1.6
F 3.5 -0.0 -2.7
F 3.1 0.2 -0.6
S -1.1 1.0 2.5
C -2.5 0.0 3.1
H 1.0 -0.0 -3.1
H 1.5 1.4 -2.2
H 0.8 1.4 0.4
H -1.3 -1.0 -0.4
H -2.3 -1.0 3.2
H -3.4 0.2 2.5
H -2.7 0.4 4.1

Product (Å), -6.0 kcal/mol from the start
C 1.3 0.4 -2.1
C 0.2 -0.0 -1.1
O -0.5 -1.0 -1.6
C 0.1 0.6 0.1
C -1.0 0.1 0.9
O -1.8 -0.8 0.7
C 2.6 -0.3 -1.8
F 2.6 -1.6 -1.6
F 3.5 -0.0 -2.7
F 3.1 0.2 -0.6
S -1.1 1.0 2.5
C -2.5 0.1 3.2
H 1.0 0.0 -3.1
H 1.5 1.4 -2.1
H 0.7 1.4 0.4
H -1.2 -1.2 -0.9
H -2.3 -0.9 3.3
H -3.4 0.3 2.6
H -2.6 0.5 4.2

Bond lengths, start to saddle to product (Å; atoms in order): O6-H16 1.01, 1.13, 1.71; O3-H16 1.55, 1.29, 0.99